Calculated reaction energies (gas phase, no zero-point energy)

Reactions of O=C=C1CNS1
→ O=C1NCC1=S: ΔE -150 ± 2 kJ/mol
→ [O-]C#CC[NH+]=S: ΔE 110 ± 9 kJ/mol